Loss of acetylene, calculated (gas phase, electronic energies; products apart; closed-shell steps only; machine-learned potential, ±0.03 eV)

barrier, reaction energy in eV
C=COC(=C)C(C)C(C)=S | C#C.CC(=O)C(C)C(C)=S | 2.58 | 0.79
C#CC(N)(C#CN)SC | C#C.CSC(=N)C#CN | 2.61 | 0.39
C=CNC#CC/N=C\C | C#C.C/C=N\CC=C=N | 2.80 | 1.07
C=CC(N)(CS)N=C | C#C.C/N=C(/N)CS | 2.81 | 1.31
C=C=NC#CCC=C | C#C.C=C=CN=C=C | 2.93 | 1.52
C=CC(C)=C=C(C)SS | C#C.CC#CC(C)SS | 3.27 | 1.91
C#CCN/N=C(\N)S | C#C.C=N/N=C(\N)S | 3.32 | 0.66